Computed reactant, transition state and product (gas phase, no zero-point energy; ±0.6 kcal/mol)

C=C1CC(O)C1=C=N → C=C(C#CN)CC=O

Reactant (Å):
C -0.60 1.41 -1.72
C -0.47 0.46 -0.80
C -1.31 -0.74 -0.38
C -0.14 -1.22 0.51
O -0.54 -1.44 1.84
C 0.57 0.09 0.17
C 1.65 0.67 0.65
N 2.72 1.14 1.02
H -1.48 1.45 -2.35
H 0.16 2.16 -1.86
H -1.64 -1.42 -1.17
H -2.16 -0.46 0.24
H 0.38 -2.09 0.11
H 0.21 -1.75 2.34
H 2.67 1.75 1.83

Transition state (Å), 38.4 kcal/mol above it:
C -0.58 1.10 -2.22
C -0.37 0.49 -1.05
C -1.22 -0.47 -0.26
C -0.08 -1.13 0.49
O -0.05 -1.28 1.77
C 0.80 0.51 -0.20
C 1.43 0.62 0.88
N 1.90 0.23 2.01
H -1.52 0.98 -2.73
H 0.16 1.75 -2.66
H -1.83 -1.17 -0.84
H -1.85 0.06 0.45
H 0.54 -1.80 -0.11
H 0.92 -0.77 2.12
H 1.74 0.88 2.77

Product (Å), at -4.2 kcal/mol:
C -0.41 0.70 -2.02
C -0.40 0.30 -0.74
C -1.50 -0.55 -0.16
C -0.99 -1.91 0.24
O -1.24 -2.44 1.29
C 0.65 0.63 0.17
C 1.51 0.85 0.99
N 2.52 1.06 1.86
H -1.23 0.44 -2.67
H 0.39 1.30 -2.42
H -2.28 -0.69 -0.91
H -1.95 -0.08 0.72
H -0.36 -2.41 -0.51
H 2.27 0.90 2.83
H 3.01 1.93 1.74

Bond lengths, start to saddle to product (Å; atoms in order): C4–C6 1.53, 1.98, 3.03; O5–H14 0.96, 1.14, 5.09; N8–H14 4.05, 1.40, 1.01